Calculated relative energies of isomers, kcal/mol (electronic energies, gas phase; best shapes found; from a machine-learned potential)

CCN(S)[SiH](C)C  0.0
CCN(S)C[SiH2]C  31.5 ± 0.5
CC[NH+](S)C[SiH-]C  90.5 ± 0.5

O=CNCC1=CCN1  0.0
C=COCNCC#N  0.9 ± 0.6
C=NC1=COCNC1  1.9 ± 0.6
C1NCC2=NCC2O1  12.6 ± 0.6
C1=C2NCC2OCN1  17.5 ± 0.6
C=NCC1=NCC1O  17.8 ± 0.6
C1N[C@@]23CN2CO[C@@H]13  26.8 ± 0.6

CCCCC(C)C#N  0.0
CC[C@@H]1C[C@]1(C)C=N  23.9 ± 0.6
CCCCC(C)=C=N  26.6 ± 0.6
CC1([C]N)CCCC1  41.5 ± 0.6
CCCCC1(C)C=N1  42.2 ± 0.6

CC(C)=NC1=CSC1=O  0.0
CC(C)=NC(=C=O)C=S  5.7 ± 0.6
CC1(C)N=C(C=S)C1=O  10.0 ± 0.7
C=C(C)/N=C(\C=O)C=S  16.1 ± 0.6
CC(C)[N-]C(=C=O)C#[S+]  47.6 ± 0.9

CC1[SiH2]OCC1=O  0.0
C/C=C(/C=O)O[SiH3]  16.2 ± 0.5
CC([SiH3])C(=O)C=O  36.2 ± 0.5
C[C@@H]1[SiH2][C@@]1(O)C=O  55.3 ± 0.5

CC(O)(S)/C=N/PO  0.0
CC(O)(S)/C(P)=N\O  55.6 ± 0.6
C[C@@](O)(S)[C@@H]1PN1O  63.8 ± 0.6

CCOC#CC(=O)SC  0.0
CCOC#CC(=S)OC  13.1 ± 0.6
COC(S)=C=C1OC1C  30.5 ± 0.6
CCOC1=C=C(OC)S1  52.5 ± 0.6

C=C(C)C(=O)CN=S  0.0
C=C1CSNOC1=C  20.0 ± 2.1
C=C(C)C(=C)ON=S  29.6 ± 2.1
CC1=C(ON=S)CC1  36.3 ± 2.1

O=C1CCC=C(O)C1=S  0.0
O=C1CCCC12SC2=O  2.6 ± 0.6
O=C1CCCC(=O)C1=S  5.0 ± 0.6
C=CC(=O)C(=S)C(=C)O  22.9 ± 0.6
C=CCC(=O)C(=S)C=O  28.7 ± 0.6
O=C=CCCC(O)=C=S  42.3 ± 0.6

C[SiH](O)C#C/C=N/N  0.0
C[SiH](O)C=C=CN=N  9.8 ± 0.6
C[SiH]1O/C1=C/C=N/N  25.4 ± 0.6